Computed reactant, transition state and product (gas phase, electronic energies; ±1 kJ/mol)

C=[O+]CC(C)C → C=[O+]C(C)CC

Reactant (Å):
C -0.713 0.773 0.218
O 0.097 1.924 -0.312
C 1.126 2.288 0.265
C -0.352 -0.468 -0.562
C -1.321 -1.561 -0.106
C 1.096 -0.877 -0.337
H -0.478 0.695 1.279
H -1.731 1.110 0.058
H 1.436 1.829 1.203
H 1.692 3.085 -0.206
H -0.526 -0.264 -1.621
H -1.200 -1.772 0.956
H -2.356 -1.282 -0.290
H -1.116 -2.478 -0.654
H 1.285 -1.070 0.721
H 1.811 -0.132 -0.694
H 1.311 -1.793 -0.881

Transition state (Å), 87 kJ/mol above it:
C -0.634 0.201 0.311
O 0.665 2.083 0.030
C 0.838 3.176 0.529
C -0.185 -0.619 -0.718
C -1.326 -1.624 0.013
C 1.176 -1.251 -0.670
H -0.202 0.118 1.298
H -1.501 0.830 0.185
H 0.285 3.497 1.420
H 1.557 3.879 0.096
H -0.577 -0.397 -1.704
H -0.974 -2.048 0.945
H -2.349 -1.268 0.069
H -1.276 -2.376 -0.773
H 1.454 -1.514 0.350
H 1.901 -0.537 -1.054
H 1.212 -2.145 -1.289

Product (Å), at -15 kJ/mol:
C -0.848 0.079 0.290
O 1.046 1.382 -0.756
C 0.774 2.355 -0.051
C 0.326 0.012 -0.645
C -1.623 -1.240 0.241
C 1.435 -0.936 -0.277
H -0.512 0.265 1.313
H -1.520 0.888 -0.009
H -0.017 2.317 0.692
H 1.368 3.250 -0.213
H 0.020 -0.103 -1.681
H -1.039 -2.061 0.650
H -2.530 -1.147 0.830
H -1.908 -1.491 -0.780
H 1.768 -0.773 0.746
H 2.274 -0.841 -0.958
H 1.050 -1.951 -0.357

Bond lengths, start to saddle to product (Å; atoms in order): C1–O2 1.50, 2.30, 2.53; C4–C5 1.53, 1.69, 2.48; C1–C5 2.43, 1.97, 1.53; O2–C4 2.45, 2.93, 1.55